Calculated reactions, lowest barriers found (electronic energies, gas phase; products apart; closed-shell steps only; ±3 kJ/mol)

CC12[BH2-][OH+]/C(=C/N)C1=NCC2
- CC12[BH2-][OH+]C(C=N)=C1NCC2: barrier 61 kJ/mol, ΔE = 10 kJ/mol  ([1,5] hydrogen shift)
- C[C@@]12[BH2-]O[C@@H](C=[NH2+])C1=NCC2: barrier 210 kJ/mol, ΔE = 47 kJ/mol  ([1,2] hydrogen shift)


CCC(CF)CC(C)=O
- C=C(CC)CC(C)=O.F: barrier 260 kJ/mol, ΔE = 48 kJ/mol  (loss of hydrogen fluoride)
- CCC(/C=C(/C)O)CF: barrier 317 kJ/mol, ΔE = 47 kJ/mol  ([1,3] hydrogen shift)
- C=C(CC)CF.CC=O: barrier 321 kJ/mol, ΔE = 124 kJ/mol  (loss of acetaldehyde)
- C[C@@]1(O)CC[C@@H](CF)C1: barrier 333 kJ/mol, ΔE = -12 kJ/mol
- C=C=O.CCC(C)CF: barrier 381 kJ/mol, ΔE = 117 kJ/mol  (loss of ketene)


C=CNC/N=C(\N=C=S)ON
- C=CN/C=N/C(=N\C=S)ON: barrier 115 kJ/mol, ΔE = 0 kJ/mol  ([1,5] hydrogen shift)
- C=NC(CC=N)(N=C=S)ON: barrier 162 kJ/mol, ΔE = 20 kJ/mol  ([3,3] sigmatropic shift)


C=NC1(C(C)=S)COC1=O
- C=NC(=C)C(C)=S.O=C=O: barrier 160 kJ/mol, ΔE = -79 kJ/mol  (retro-[2+2] cycloaddition)
- C=C1SCNC12COC2=O: barrier 208 kJ/mol, ΔE = -56 kJ/mol
- C#N.CC(=S)C1=C(O)OC1: barrier 256 kJ/mol, ΔE = 62 kJ/mol  (loss of hydrogen cyanide)